Computed reactions and their energies (electronic energies, gas phase; products apart, ions in contact; machine-learned potential, ±0.6 kcal/mol)

Reactant: NCCC(S)NSCS
Product: NCCC([S-])[NH2+]SCS
Reaction energy: 23 kcal/mol

Reactant: NCCC(S)NSCS
Product: NCCC(S)N[SH+]C[S-]
Reaction energy: 38 kcal/mol

Reactant: NCCC(S)NSCS
Product: C=S.NCCC(S)NS
Reaction energy: 27 kcal/mol

Reactant: NCCC(S)NSCS
Product: NCC/C=N/SCS.S
Reaction energy: 14 kcal/mol

Reactant: NCCC(S)NSCS
Product: NCCC(N)S.S=CS
Reaction energy: 6 kcal/mol

Reactant: NCCC(S)NSCS
Product: CCN.S=CNSCS
Reaction energy: 8 kcal/mol

---

Reactant: C/N=N\[C@@H](Cl)[C@H](C)P
Product: CC1C=N[NH+](C)P1.[Cl-]
Reaction energy: -10 kcal/mol

Reactant: C/N=N\[C@@H](Cl)[C@H](C)P
Product: C=N/N=C/C(C)P.Cl
Reaction energy: 1 kcal/mol